Calculated reactions (gas phase, no zero-point energy; products apart; machine-learned potential)

CC(C(=C=C=S)[CH2:1]C)=[O:2] → CC(/C(C#C[S-])=[CH:1]/C)=[OH+:2] ([1,4] hydrogen shift): broken C1–H3; formed O2–H3; activation energy 48.0 ± 2.1 kcal/mol, reaction energy +24.9 ± 2.1 kcal/mol

CC(=O)C(=C=C=[S:2])[CH2:1]C → CC(=O)/C(C#C[SH:2])=[CH:1]/C ([1,5] hydrogen shift): broken C1–H3; formed S2–H3; activation energy 57.4 ± 0.6 kcal/mol, reaction energy +2.3 ± 0.6 kcal/mol

CC(=O)[C:3](=C=[C:4]=S)[CH2:2][CH3:1] → CC(=O)[C:3]#C[CH:4]=S.[CH2:1]=[CH2:2] (loss of ethylene): broken C1–H5, C2–C3; formed C4–H5; activation energy 61.9 ± 0.7 kcal/mol, reaction energy +36.8 ± 0.6 kcal/mol

CCC(=C=C=S)C([CH3:1])=[O:2] → CCC(=C=C=S)C(=[CH2:1])[OH:2] ([1,3] hydrogen shift): broken C1–H3; formed O2–H3; activation energy 70.6 ± 0.7 kcal/mol, reaction energy +8.2 ± 0.6 kcal/mol

CC[C:1](=C=[C:2]=S)[C:3](=O)[CH3:4] → CC[C:1]#C[CH:2]=S.O=[C:3]=[CH2:4] (loss of ketene): broken C1–C3, C4–H5; formed C2–H5; activation energy 73.6 ± 0.6 kcal/mol, reaction energy +33.1 ± 0.6 kcal/mol

C[P:3]([C:2]1(C#[CH:1])CCO1)[NH2:4] → C(=[CH2:1])=[C:2]1CCO1.C[P:3]=[NH:4] (fragmentation): broken C2–P3, N4–H5; formed C1–H5; activation energy 47.5 ± 0.6 kcal/mol, reaction energy +32.5 ± 0.6 kcal/mol

C#C[C:1]1([P:2](C)N)CC[O:3]1 → C#C[C:1]1=[P:2](C)(N)[O:3]CC1 ([1,2] shift of a group): broken C1–O3; formed P2–O3; activation energy 52.4 ± 2.1 kcal/mol, reaction energy -24.9 ± 0.6 kcal/mol

C#C[C:1]1(P(C)N)[CH2:2][CH2:3][O:4]1 → C#C[C:1](P(C)N)=[CH2:2].[CH2:3]=[O:4] (retro-[2+2] cycloaddition): broken C1–O4, C2–C3; activation energy 53.3 ± 2.1 kcal/mol, reaction energy +7.7 ± 0.6 kcal/mol

C#C[C:1]1(P(C)N)[CH2:2][CH2:3][O:4]1 → C#C[C:1](=P(C)=[NH2+])[O-:4].[CH2:2]=[CH2:3] (retro-[2+2] cycloaddition): broken C1–C2, C3–O4; activation energy 65.6 ± 0.7 kcal/mol, reaction energy +7.2 ± 0.6 kcal/mol

C#C[C:1]1(P(C)N)[CH2:2]C[O:3]1 → C#C/[C:1](P(C)N)=[CH:2]\C[OH:3] (rearrangement): broken C1–O3, C2–H4; formed O3–H4; activation energy 91.4 ± 0.6 kcal/mol, reaction energy -11.9 ± 0.6 kcal/mol